Computed activation energies (electronic energies, gas phase)

{"reactant": "CC[C@@H]1[C@@H](C)CN1O", "reactions_kcal_mol": [{"product": "C=CC.CC/C=N/O", "barrier": 53, "error": 2, "type": "retro-[2+2] cycloaddition"}, {"product": "CC[C@H]1N=C[C@@H]1C.O", "barrier": 66, "error": 2, "type": "loss of water"}, {"product": "CCCC(C)CN=O", "barrier": 92, "error": 1}]}